Computed reactions and their energies (gas phase, electronic energies; products apart)

{
 "reactant": "CC(Cl)(CO)SN=O",
 "reactions_ev": [
  {
   "product": "CC(S)(Cl)CON=O",
   "reaction_energy": 0.38,
   "error": 0.02
  },
  {
   "product": "C=C(CO)SN=O.Cl",
   "reaction_energy": 0.78,
   "error": 0.02,
   "type": "loss of hydrogen chloride"
  },
  {
   "product": "C=C(Cl)CO.ON=S",
   "reaction_energy": 1.21,
   "error": 0.02
  },
  {
   "product": "CC(=S)Cl.O=NCO",
   "reaction_energy": 0.87,
   "error": 0.02
  },
  {
   "product": "C=O.CC(Cl)SN=O",
   "reaction_energy": 0.88,
   "error": 0.02,
   "type": "loss of formaldehyde"
  }
 ]
}


{
 "reactant": "C=C(OC)C(O)CO",
 "reactions_ev": [
  {
   "product": "C=O.CO/C(C)=C\\O",
   "reaction_energy": 0.9,
   "error": 0.01,
   "type": "loss of formaldehyde"
  },
  {
   "product": "C=O.CO/C(C)=C/O",
   "reaction_energy": 1.01,
   "error": 0.01,
   "type": "loss of formaldehyde"
  },
  {
   "product": "CO[C@]1(C)O[C@H]1CO",
   "reaction_energy": 0.39,
   "error": 0.01
  },
  {
   "product": "C=C(O)C(=C)OC.O",
   "reaction_energy": 0.31,
   "error": 0.01,
   "type": "loss of water"
  },
  {
   "product": "C=C(/C=C/O)OC.O",
   "reaction_energy": 0.31,
   "error": 0.01,
   "type": "loss of water"
  },
  {
   "product": "CO[C@H]1COC[C@@H]1O",
   "reaction_energy": -0.1,
   "error": 0.01
  }
 ]
}


{
 "reactant": "C=C1C[C@H](O)/C(=N/N)O[C@H]1F",
 "reactions_ev": [
  {
   "product": "NN1C/C(=C\\F)CC(O)C1=O",
   "reaction_energy": -0.51,
   "error": 0.03,
   "type": "[3,3] sigmatropic shift"
  },
  {
   "product": "C=C(C)C(F)O/C(C=O)=N\\N",
   "reaction_energy": 0.37,
   "error": 0.03
  },
  {
   "product": "C=C1C[C@H]([O-])[C@@H](N=[NH2+])O[C@H]1F",
   "reaction_energy": 3.36,
   "error": 0.09,
   "type": "[1,3] hydrogen shift"
  }
 ]
}